Computed reactions, easiest found (gas phase, no zero-point energy; reactants and products apart; closed-shell steps only)

reaction, reaction energy, barrier (kcal/mol)
C[BH2-][NH+]=C=NCS(C)=O>>C=N/C=[NH+]\[BH2-]C.C=S=O  18.4 ± 0.6  46.1 ± 0.6
C[BH2-][NH+]=C=NCS(C)=O>>[CH2-][S+](O)CN=C=[NH+][BH2-]C  29.8 ± 0.6  54.0 ± 0.7
SC1=CCP1>>S=CC1CP1  -2.2 ± 0.3  52.3 ± 2.0
SC1=CCP1>>S=C1CCP1  -2.5 ± 0.3  53.3 ± 0.4
SC1=CCP1>>SC1C=CP1  3.5 ± 0.3  54.4 ± 2.0
SC1=CCP1>>S=C1C2C[PH2]12  26.0 ± 0.4  56.4 ± 0.3
SC1=CCP1>>SC1=PCC1  -5.0 ± 0.3  60.5 ± 0.4
C=C[C@@H]([C@H](C)O)N(C)OC>>C=C[C@H](N=C)[C@H](C)O.CO  -16.4 ± 0.7  61.1 ± 0.7
C#CCC(=S)Br.CC1CNN1>>CC1CN[NH+]1/C=[C-]/CC(=S)Br  14.5 ± 0.8  19.2 ± 0.8